Isomers by computed energy, kcal/mol (electronic energies, gas phase; best shapes found; machine-learned potential, ±0.5 kcal/mol)

isomer,energy
N=C(CCl)C(=O)Cl,0
O=C1NCC1(Cl)Cl,4
C/N=C(\Cl)C(=O)Cl,5
O=C(Cl)C1(Cl)CN1,17
C=[NH+]/C(Cl)=C(\[O-])Cl,21
O=C=C(Cl)NCCl,25
O[C@@]1(Cl)N2C[C@]21Cl,48

isomer,energy
C=CC(=C)OC(F)(F)F,0
FC(F)(F)OC1=CCC1,8
FC(F)(F)O[C@@H]1[C@@H]2C[C@@H]21,24